Hydrogen shift, carried by another molecule, calculated reaction energy and barrier (gas phase, electronic energies; relative to the pair in contact; products in contact; closed-shell steps only)

reaction energy, barrier in kJ/mol
- N#CO.[Cl-] → N=C=O.[Cl-]: -42 ± 1, 51 ± 1
- CC(=O)CC#N.[Cl-] → C/C(O)=C\C#N.[Cl-]: -23 ± 2, 81 ± 2
- CC(=O)CC#N.[Cl-] → CC(=O)C=C=N.[Cl-]: +53 ± 2, 89 ± 2
- N#CCC(=O)O.[Br-] → N=C=CC(=O)O.[Br-]: +53 ± 2, 112 ± 2
- C=CCC#N.[Cl-] → C/C=C\C#N.[Cl-]: -10 ± 2, 138 ± 2
- C#CCC#N.[Br-] → C=C=CC#N.[Br-]: -9 ± 2, 147 ± 2
- C#CCC#N.[Br-] → C#CC=C=N.[Br-]: +68 ± 2, 154 ± 2
- N#CCCl.[Br-] → N=C=CCl.[Br-]: +99 ± 2, 199 ± 2
- CCC#N.O=P([O-])(O)O → CC=C=N.O=P([O-])(O)O: +118 ± 3, 206 ± 3
- C#CCC#N.CC#[O+] → C#CCC#N.C=C=[OH+]: +171 ± 2, 243 ± 2